Easiest reactions found, calculated (gas phase, electronic energies; reactants and products apart; closed-shell steps only; from a machine-learned potential, ±2 kJ/mol)

reaction, barrier, reaction energy (kJ/mol)
CC(=O)C1(F)SS1=O.CCCCOP>>CCCCOPC(C)=O.O=S1SC1F,296,1
C[C@H]1N[C@@](C)(O)[C@@H]1C>>CC(=O)[C@H](C)[C@@H](C)N,167,-46
C[C@H]1N[C@@](C)(O)[C@@H]1C>>CC1=N[C@H](C)[C@H]1C.O,231,59
C[C@H]1N[C@@](C)(O)[C@@H]1C>>C/C=C(\C)O.CC=N,304,78
C[C@H]1N[C@@](C)(O)[C@@H]1C>>CCC(C)NC(C)=O,318,-104
C[C@H]1N[C@@](C)(O)[C@@H]1C>>C.C[C@H]1NC(=O)[C@@H]1C,337,-13